Computed reactions, easiest found (gas phase, no zero-point energy; products apart; closed-shell steps only; machine-learned potential)

reaction, barrier, reaction energy (kcal/mol)
C[Si](C)(C)C1CC=CCC1>>C=CC=C.C=C[Si](C)(C)C  63.7 ± 0.8  41.8 ± 0.7
C[Si](C)(C)C1CC=CCC1>>C=CCC/C=C/[Si](C)(C)C  84.5 ± 0.7  19.6 ± 0.7
C[Si](C)(C)C1CC=CCC1>>C=C/C=C\C(C)[Si](C)(C)C  96.9 ± 2.1  15.8 ± 0.7
O=CC1CC=CCC1>>O[C@@H]1[C@@H]2CC=C[C@H]1C2  53.0 ± 0.3  14.0 ± 0.3
O=CC1CC=CCC1>>C1=C[C@@H]2C[C@H](C1)CO2  61.0 ± 0.3  4.6 ± 0.3
O=CC1CC=CCC1>>O[C@@H]1[C@@H]2C=C[C@H]1CC2  63.9 ± 0.3  5.7 ± 0.3
O=CC1CC=CCC1>>C1=C[C@@H]2CC[C@H]1CO2  69.2 ± 0.3  7.7 ± 0.3
O=CC1CC=CCC1>>O=C1[C@H]2CC[C@@H]1CC2  71.4 ± 0.3  -8.1 ± 0.3